Calculated start, saddle point and product (gas phase, no zero-point energy; ±3 kJ/mol)

CSC(=O)C#COC(C)=S → C=C=S.CSC(=O)C=C=O

16
reactant, positions in Å
C -0.6 4.0 -0.8
S -1.2 2.6 0.2
C -0.1 1.4 -0.3
O 0.7 1.6 -1.2
C -0.4 0.1 0.3
C -0.5 -1.0 0.8
O -0.7 -2.1 1.4
C 0.1 -3.2 1.1
C 1.1 -2.9 0.1
S -0.2 -4.6 1.8
H 0.4 4.2 -0.6
H -1.3 4.8 -0.6
H -0.7 3.7 -1.9
H 0.7 -2.5 -0.9
H 1.7 -3.8 -0.1
H 1.8 -2.1 0.4

16
transition state, 129 kJ/mol above the reactant
C 3.2 -0.6 2.0
S 1.8 -1.4 1.4
C 1.1 -0.1 0.5
O 1.6 1.0 0.4
C -0.2 -0.4 -0.2
C -1.2 -1.2 -0.3
O -2.2 -1.6 -0.7
C -3.2 0.4 -1.8
C -2.1 1.3 -1.5
S -4.4 -0.3 -2.4
H 3.9 -0.4 1.2
H 3.7 -1.3 2.6
H 3.0 0.3 2.5
H -1.2 0.7 -1.0
H -2.5 2.0 -0.7
H -1.7 1.8 -2.3

16
product, -64 kJ/mol relative to the reactant
C 2.9 -1.1 2.0
S 1.4 -1.8 1.4
C 0.8 -0.3 0.5
O 1.5 0.7 0.4
C -0.4 -0.5 -0.2
C -1.1 -1.6 -0.2
O -1.7 -2.6 -0.2
C -2.9 1.4 -1.9
C -2.2 2.5 -1.9
S -3.7 0.0 -2.0
H 3.6 -0.8 1.2
H 3.4 -1.9 2.6
H 2.7 -0.2 2.6
H -0.8 0.3 -0.8
H -2.3 3.1 -1.0
H -1.6 2.8 -2.7

Bond lengths, start to saddle to product (Å; atoms in order): O7-C8 1.40, 2.45, 4.53; C9-H14 1.09, 1.20, 2.80; C5-H14 3.09, 1.70, 1.08


CCN(CO)CF → C=O.CCNCF (loss of formaldehyde)

17
reactant, positions in Å
C -0.1 -1.9 0.1
C -0.7 -0.7 -0.6
N -0.2 0.6 -0.3
C -0.2 1.0 1.0
O -0.3 2.4 1.1
C 1.1 0.9 -1.0
F 2.1 0.1 -0.5
H -0.6 -2.8 -0.1
H 0.9 -2.0 -0.2
H -0.2 -1.8 1.2
H -0.7 -0.9 -1.7
H -1.8 -0.7 -0.4
H -1.1 0.6 1.5
H 0.6 0.7 1.6
H -1.0 2.7 0.6
H 1.3 1.9 -0.8
H 1.0 0.7 -2.0

17
transition state, 185 kJ/mol above the reactant
C -0.3 -1.8 -0.1
C -0.9 -0.5 -0.6
N -0.1 0.7 -0.2
C -0.1 1.1 1.3
O -0.7 2.3 1.1
C 1.2 0.8 -0.8
F 2.1 -0.1 -0.3
H -1.0 -2.6 -0.4
H 0.7 -2.1 -0.6
H -0.2 -1.8 1.0
H -0.9 -0.5 -1.7
H -1.9 -0.3 -0.2
H -0.7 0.3 1.8
H 0.9 1.1 1.7
H -0.6 1.7 -0.2
H 1.6 1.8 -0.5
H 1.1 0.8 -1.9

17
product, 67 kJ/mol relative to the reactant
C -0.4 -2.0 -0.8
C -1.0 -0.6 -1.1
N -0.3 0.4 -0.3
C 0.4 1.7 2.4
O 0.0 2.7 1.8
C 1.0 0.7 -0.6
F 1.9 0.0 0.2
H -1.0 -2.7 -1.5
H 0.6 -2.0 -1.1
H -0.6 -2.3 0.2
H -0.9 -0.4 -2.2
H -2.1 -0.6 -0.9
H -0.4 1.1 2.9
H 1.4 1.4 2.5
H -0.9 1.2 -0.1
H 1.2 1.8 -0.4
H 1.3 0.4 -1.6

Changing bonds at start, saddle and product (Å; atoms numbered as listed): N3-C4 1.45, 1.56, 3.11; O5-H15 0.96, 1.42, 2.59; N3-H15 2.45, 1.18, 1.01


CCC1=CCCC1(N)C=N → CC[C@]12C=CC[C@@]1(N)[C@H]2N

24
reactant, positions in Å
C 1.4 -2.1 1.3
C 1.2 -1.5 -0.1
C 0.7 -0.1 -0.1
C 1.3 1.0 -0.1
C 0.4 2.3 -0.2
C -0.9 1.7 0.3
C -0.8 0.2 -0.1
N -1.6 -0.7 0.8
C -1.3 -0.1 -1.5
N -1.8 0.8 -2.2
H 1.9 -3.0 1.3
H 0.5 -2.1 1.8
H 2.1 -1.4 1.9
H 0.6 -2.2 -0.6
H 2.2 -1.5 -0.6
H 2.4 1.1 -0.2
H 0.4 2.7 -1.2
H 0.8 3.0 0.5
H -1.0 1.7 1.4
H -1.8 2.2 -0.2
H -2.5 -0.5 0.8
H -1.3 -0.6 1.7
H -1.2 -1.1 -1.8
H -2.0 0.4 -3.1

24
transition state, 171 kJ/mol above the reactant
C 1.5 -2.0 1.4
C 1.1 -1.6 -0.1
C 0.5 -0.2 -0.1
C 1.2 1.0 -0.2
C 0.3 2.1 -0.2
C -1.0 1.6 0.5
C -0.9 0.1 0.1
N -1.7 -0.8 0.8
C -1.0 0.0 -1.4
N -1.1 1.2 -2.1
H 1.9 -3.0 1.3
H 0.6 -2.0 2.0
H 2.2 -1.3 1.8
H 0.4 -2.3 -0.5
H 2.0 -1.6 -0.7
H 2.3 1.1 -0.5
H -0.4 1.9 -1.5
H 0.7 3.1 -0.1
H -0.9 1.7 1.6
H -1.9 2.1 0.1
H -2.7 -0.6 0.7
H -1.5 -0.7 1.8
H -0.9 -0.9 -1.9
H -0.9 1.0 -3.1

24
product, 44 kJ/mol relative to the reactant
C 1.6 -1.7 1.2
C 1.0 -1.5 -0.2
C 0.4 -0.2 -0.4
C 1.2 1.0 -0.2
C 0.4 2.0 0.4
C -1.0 1.6 0.6
C -1.0 0.1 0.1
N -1.8 -0.9 0.8
C -0.8 -0.1 -1.3
N -1.0 1.0 -2.2
H 2.1 -2.7 1.3
H 0.9 -1.7 2.0
H 2.4 -0.9 1.4
H 0.3 -2.3 -0.4
H 1.8 -1.7 -0.9
H 2.2 1.1 -0.5
H -0.6 1.9 -1.9
H 0.8 3.0 0.5
H -1.2 1.6 1.7
H -1.7 2.2 0.1
H -2.8 -0.8 0.6
H -1.7 -0.8 1.8
H -1.2 -1.0 -1.7
H -0.6 0.8 -3.1

Changing bonds at start, saddle and product (Å; atoms numbered as listed): C5-H17 1.09, 1.48, 2.50; C3-C9 2.44, 2.08, 1.53; N10-H17 3.06, 1.24, 1.01